Computed reactions and their energies (electronic energies, gas phase; products apart; closed-shell steps only; from a machine-learned potential, ±0.03 eV)

Reactions of NC1=C(F)N(O)CCC1

| product | reaction energy (eV) |
|---|---|
| NC1(O)CCCN=C1F | -1.90 |
| NC1=CCCN=C1F.O | -1.42 |
| NC1CCC[N+]([O-])=C1F | 0.13 |
| C=CCC(N)/C(F)=N/O | 0.31 |
| NC1(/C(F)=N\CO)CC1 | -0.54 |

---

Reactions of C/C=C(\Br)C(C)C(C)C

| product | reaction energy (eV) |
|---|---|
| C/C=C(\Br)CC.C=CC | 1.08 |
| C/C=C(/Br)CC.C=CC | 1.15 |

---

Reactions of C=C(C)N(C)C(C)(O)OC

| product | reaction energy (eV) |
|---|---|
| CN=C(C)C.COC(C)=O | -0.48 |
| C=C(C)NC.COC(C)=O | -0.38 |
| C=C(O)OC.CN=C(C)C | 0.65 |
| C/N=C(\C)O.C=C(C)OC | 0.28 |
| CO[C@@]1(C)OC[C@H](C)N1C | -0.45 |

---

Reactions of C=NCO/C(CC)=N/C

| product | reaction energy (eV) |
|---|---|
| CCC(=O)NC.[CH]N=C | 1.27 |
| C.C=NCOC(=C)N=C | 1.23 |